Calculated reaction energies (gas phase, no zero-point energy; reactants and products apart; closed-shell steps only; machine-learned potential)

O=C(Br)C1(F)CN1
1. C=[NH+]/C(F)=C(\[O-])Br; ΔE = +9.9 ± 0.5 kcal/mol
2. N=C(F)CBr.[C-]#[O+]; ΔE = -16.0 ± 0.5 kcal/mol
3. O=C(F)C1(Br)CN1; ΔE = -5.6 ± 0.5 kcal/mol
4. N=C(F)CC(=O)Br; ΔE = -26.3 ± 0.5 kcal/mol
5. O[C@]1(Br)N2C[C@@]21F; ΔE = +38.5 ± 0.5 kcal/mol
6. F.O=C(Br)C1=NC1; ΔE = +23.9 ± 0.5 kcal/mol
N=C[N+]1=C(C(F)=S)O[BH2-]C1
1. N=CN1CBOC1C(F)=S; ΔE = -25.1 ± 0.7 kcal/mol
2. N=CN1CBO/C1=C(\F)S; ΔE = -17.3 ± 0.7 kcal/mol
3. N=CN1CBO/C1=C(/F)S; ΔE = -16.4 ± 0.7 kcal/mol
4. C#N.FC(=S)C1=[NH+]C[BH2-]O1; ΔE = +5.9 ± 0.7 kcal/mol
C[SiH](C)NCCO
1. C=CN[SiH](C)C.O; ΔE = +7.5 ± 0.5 kcal/mol
2. C[SiH](C)[NH2+]C[CH-]O; ΔE = +75.0 ± 0.5 kcal/mol
3. CCN[Si](C)(C)O; ΔE = -46.3 ± 0.5 kcal/mol
4. C[Si]1(C)NC1CO.[H][H]; ΔE = +46.7 ± 0.5 kcal/mol
5. C[SiH](C)NCC=O.[H][H]; ΔE = +25.5 ± 0.5 kcal/mol
6. C=O.CN[SiH](C)C; ΔE = +22.5 ± 0.5 kcal/mol
7. C=N[SiH](C)C.CO; ΔE = +28.4 ± 0.5 kcal/mol
CCC=C=C(O)N(C)C
1. CC/C=C\C(=O)N(C)C; ΔE = -38.0 ± 0.6 kcal/mol
2. CCC=C=C([O-])[NH+](C)C; ΔE = +16.2 ± 0.6 kcal/mol
3. C#CC(=O)N(C)C.CC; ΔE = -0.2 ± 0.6 kcal/mol
COS/C(=C\OCS[SiH3])CO
1. C=O.OCC(=S)COCS[SiH3]; ΔE = +1.4 ± 0.8 kcal/mol
2. C=O.COS/C=C\OCS[SiH3]; ΔE = +21.6 ± 0.8 kcal/mol
C=C1SOC1C.COc1no[nH]sn1S
1. COc1no[nH]sn1S[S+]1OC(C)[C-]1C; ΔE = -7.7 ± 1.1 kcal/mol
2. COc1non([S+]2OC(C)[C-]2C)sn1S; ΔE = -1.7 ± 1.1 kcal/mol
3. COc1non(C[C@H]2SO[C@@H]2C)sn1S; ΔE = -23.0 ± 1.1 kcal/mol
C=C(C)N1C=C1.O/C=C(/S)CO
1. CC(C)(C(O)C(=S)CO)N1C=C1; ΔE = -25.8 ± 0.8 kcal/mol
CCO/C(Cl)=C(\O)F
1. C=C.O=C(Cl)C(O)F; ΔE = -2.4 ± 0.6 kcal/mol
2. CCOC(Cl)=C=O.F; ΔE = +18.4 ± 0.6 kcal/mol
3. CCOC(Cl)C(=O)F; ΔE = -22.6 ± 0.6 kcal/mol
C[C@H](C=O)[C@H]1CCCN1C
1. C=CC1CCCN1C.C=O; ΔE = +31.9 ± 0.7 kcal/mol
2. C=NCCCCC(C)C=O; ΔE = +10.1 ± 0.7 kcal/mol
CC[C@]12O[C@@]1(C)S2
1. CCC(=O)C(C)=S; ΔE = -48.9 ± 0.5 kcal/mol
2. CCC(=S)C(C)=O; ΔE = -48.6 ± 0.5 kcal/mol
CC[C@]1(CCl)C[C@H](N)[C@H](S)C1
1. CCC(CCl)(CC=S)CCN; ΔE = +21.9 ± 0.8 kcal/mol
2. CC[C@](C)(CCl)C[C@H](N)C=S; ΔE = +16.2 ± 0.8 kcal/mol
3. CCC(CCl)(CC=N)CCS; ΔE = +14.9 ± 0.8 kcal/mol
4. CC[C@@](C)(CCl)C[C@@H](S)C=N; ΔE = +15.5 ± 0.8 kcal/mol
CC(N)=C=C(C)O
1. CC([NH3+])=C=C(C)[O-]; ΔE = +32.2 ± 0.5 kcal/mol
2. CC(=O)/C=C(\C)N; ΔE = -29.8 ± 0.5 kcal/mol
3. CC(=O)/C=C(/C)N; ΔE = -36.7 ± 0.5 kcal/mol
4. CC#CC(C)=N.O; ΔE = +9.9 ± 0.5 kcal/mol
5. C=C(N)C#CC.O; ΔE = +14.0 ± 0.5 kcal/mol
6. C.CC(N)=C=C=O; ΔE = +1.9 ± 0.5 kcal/mol